Computed reactions, easiest found (electronic energies, gas phase; reactants and products apart; closed-shell steps only; from a machine-learned potential)

reaction, barrier, reaction energy (kcal/mol)
CC[C@@](O)(OC)[C@@H](N)C=O>>CCC(=O)OC.N/C=C/O,33.7 ± 0.7,10.5 ± 0.7
CC[C@@](O)(OC)[C@@H](N)C=O>>CCC(=O)C(N)C=O.CO,45.2 ± 0.7,13.9 ± 0.7
CC[C@@](O)(OC)[C@@H](N)C=O>>CC[C@]1(OC)O[C@@H](O)[C@@H]1N,58.6 ± 0.8,13.7 ± 0.7
CC[C@@](O)(OC)[C@@H](N)C=O>>CC/C(OC)=C(/N)C=O.O,73.7 ± 0.8,13.6 ± 0.7
CC[C@@](O)(OC)[C@@H](N)C=O>>CC.COC(=O)C(N)C=O,83.7 ± 0.8,2.8 ± 0.7
O=C=C1CNC1.OC1=CB1>>O=C=CBC(=O)C1CNC1,19.5 ± 0.7,-55.6 ± 0.7
O=C=C1CNC1.OC1=CB1>>O=C(/C=[BH-]\C#[O+])C1CNC1,25.9 ± 0.7,-49.5 ± 0.7
O=C=C1CNC1.OC1=CB1>>C=[NH+]CC(=C=O)[BH-]1C=C1O,29.3 ± 0.8,6.9 ± 0.7
O=C=C1CNC1.OC1=CB1>>C=C(O)BC(=O)C1=CNC1,43.2 ± 0.8,-39.6 ± 0.7
CC1=[C-][O+]=C=C1F.COB1CNN1>>COB1NNC1c1occ(C)c1F,30.9 ± 2.2,-132.7 ± 2.2
C=C[C@@]12O[C@@H]1C2=C>>C=C=C(C=C)C=O,18.2 ± 0.3,-53.8 ± 0.3
C=C[C@@]12O[C@@H]1C2=C>>C=C=CC(=O)C=C,18.5 ± 0.3,-56.3 ± 0.3
C[C@@H]1CCC[C@]1(C)Cl>>CC1=CCCC1C.Cl,45.3 ± 0.6,18.8 ± 0.6
C[C@@H]1CCC[C@]1(C)Cl>>C=C1CCCC1C.Cl,46.7 ± 0.6,22.2 ± 0.6
C[C@@H]1CCC[C@]1(C)Cl>>C[C@@H]1[C@H](C)CC[C@@H]1Cl,62.1 ± 0.6,3.8 ± 0.6
C[C@@H]1CCC[C@]1(C)Cl>>C[C@@H]1CCC[C@@H]1CCl,68.4 ± 0.6,5.5 ± 0.6
C[C@@H]1CCC[C@]1(C)Cl>>C=C(Cl)C(C)CCC,115.5 ± 0.6,18.8 ± 0.6
CCS/C(=N\C)OC>>CCSC(=O)N(C)C,53.5 ± 0.6,-21.7 ± 0.6
CCS/C(=N\C)OC>>C=C.CNC(=S)OC,54.8 ± 0.6,12.0 ± 0.6
CCS/C(=N\C)OC>>C=NC(=S)OC.CC,68.2 ± 0.6,17.4 ± 0.6
CCS/C(=N\C)OC>>C=O.CCS[C]NC,74.2 ± 0.6,53.0 ± 0.6
CCS/C(=N\C)OC>>C/N=C(\S)OC.C=C,74.6 ± 0.6,25.7 ± 0.6
CC(C)(C)/C=C/C#[N+][B-](F)(F)F>>CC(C)(C)C(F)C=C=NB(F)F,60.8 ± 0.8,36.0 ± 0.8
CC1=C(Cl)C1=S.NC(O)C(O)=S>>C=C1C(=S)[C@@]1(Cl)[C@](O)(S)[C@@H](N)O,44.1 ± 0.9,3.5 ± 0.9
C[C@@H](CC=O)[C@@](C)(N)[C@@H](N)S>>C[C@@H](/C=C/O)[C@@](C)(N)[C@@H](N)S,67.4 ± 0.8,6.0 ± 0.8
C[C@@H](CC=O)[C@@](C)(N)[C@@H](N)S>>C[C@@H](N)[C@@H](C)CC=O.NC=S,68.9 ± 0.8,5.5 ± 0.8
C[C@@H](CC=O)[C@@](C)(N)[C@@H](N)S>>C.C[C@@](N)(/C=C/C=O)[C@@H](N)S,92.0 ± 2.2,14.0 ± 0.8
C[C@@H](CC=O)[C@@](C)(N)[C@@H](N)S>>C[C@@H](N)[C@@H](C)CC=O.N=CS,99.8 ± 0.8,16.6 ± 0.8
C[C@@H](CC=O)[C@@](C)(N)[C@@H](N)S>>CC(=N)C(N)S.CCCC=O,101.7 ± 0.8,13.4 ± 0.8
BOC(CC)(CCl)OCC>>BO.CCO/C(=C/Cl)CC,56.7 ± 0.7,17.1 ± 0.7
BOC(CC)(CCl)OCC>>BO.CCO/C(=C\Cl)CC,58.9 ± 0.7,20.4 ± 0.7
BOC(CC)(CCl)OCC>>BOC(O)(CC)CCl.C=C,68.4 ± 0.7,15.5 ± 0.7
BOC(CC)(CCl)OCC>>BO/C(=C\Cl)CC.CCO,72.2 ± 0.7,22.3 ± 0.7
BOC(CC)(CCl)OCC>>CCC1(CCl)OCB(C)O1.[H][H],82.6 ± 0.7,-4.8 ± 0.7
CCCCC1CC=C(CBr)S1>>CCC/C=C/CCC(=S)CBr,68.4 ± 2.1,18.6 ± 0.8
CCCCC1CC=C(CBr)S1>>CCCCC/C=C\C(=S)CBr,71.4 ± 0.8,18.0 ± 0.8
BrC#CN=C1CC1>>C=C.[C-]#[N+]C#CBr,44.0 ± 0.6,12.0 ± 0.5
BrC#CN=C1CC1>>C=C1CC(Br)=C=N1,45.8 ± 2.1,0.5 ± 2.1
BrC#CN=C1CC1>>BrC=C=NC1=CC1,56.7 ± 0.5,4.5 ± 0.5
BrC#CN=C1CC1>>C=C/C=N\C#CBr,76.2 ± 2.1,-21.9 ± 0.5